Computed reactions and their energies (electronic energies, gas phase; reactants and products apart; closed-shell steps only; ±0.6 kcal/mol)

C=C/C=C(\C=S)C(C)C

| product | reaction energy (kcal/mol) | kind |
|---|---|---|
| C=C=C/C(=C\S)C(C)C | 16 | [1,5] hydrogen shift |
| C=C1CC(C(C)C)=CS1 | -15 |  |
| C/C=C/[C@@]1(C=S)C[C@@H]1C | 10 |  |


C/C=C\OC(N)O

| product | reaction energy (kcal/mol) | kind |
|---|---|---|
| CCC=O.NC=O | -9 |  |
| C/C=C\O.NC=O | 0 |  |
| CCC=O.N=CO | 2 |  |
| C/C=C\OC=O.N | 1 | loss of ammonia |
| C/C=C\OC=N.O | 11 | loss of water |


CCOC(=O)O.NC1=C(Cl)OC1

| product | reaction energy (kcal/mol) | kind |
|---|---|---|
| CCOC(=O)O[C@@]1(Cl)OC[C@@H]1N | -26 | addition |
| CCOC(=O)O[C@@]1(N)CO[C@@H]1Cl | -27 | addition |
| CCOC(=O)NC1=C(Cl)OC1.O | -6 |  |


CCCN(S)C(C)(C)CO

| product | reaction energy (kcal/mol) | kind |
|---|---|---|
| C=C(C)CO.CCCNS | 20 |  |
| CC(C)=CO.CCCNS | 15 |  |
| C=O.CCCN(S)C(C)C | 20 | loss of formaldehyde |


C=CC(=C)CF.C=CC/N=C/P

| product | reaction energy (kcal/mol) | kind |
|---|---|---|
| C=CCN1CC(CF)=CCC1P | -33 | [4+2] cycloaddition |


C=CN1CC=C(N)OC1

| product | reaction energy (kcal/mol) | kind |
|---|---|---|
| C=CC(N)=O.C=CN=C | 9 | retro-[4+2] cycloaddition |
| C[CH-][N+]1=CC=C(N)OC1 | 23 | [1,4] hydrogen shift |
| C=CN1CCC(=N)OC1 | -6 | [1,3] hydrogen shift |
| C=CN(CO)CC=C=N | 22 |  |
| C=C.NC1=CC=NCO1 | 11 | loss of ethylene |
| N=C1OCN2CCC1C2 | -19 |  |